Calculated barriers (gas phase, electronic energies; relative to separate molecules; ±3 kJ/mol)

C[C:1](C)([Br:2])[CH:3](Cl)CPN>>C[C:1](C)=[C:3](Cl)CPN.[BrH:2]
broken C1-Br2, C3-H4; formed Br2-H4
barrier 217 kJ/mol

C[C:2](C(Cl)CPN)([CH3:1])[Br:3]>>C[C:2](C(Cl)CPN)=[CH2:1].[BrH:3]
broken C1-H4, C2-Br3; formed Br3-H4
barrier 217 kJ/mol

CC(C)(Br)[CH:1]([Cl:2])[CH2:3]PN>>CC(C)(Br)/[CH:1]=[CH:3]/PN.[ClH:2]
broken C1-Cl2, C3-H4; formed Cl2-H4
barrier 238 kJ/mol

CC(C)(Br)C(Cl)[CH2:1][PH:2][NH2:3]>>CC(C)(Br)C(Cl)[CH:1]=[PH:2].[NH3:3]
broken C1-H4, P2-N3; formed N3-H4
barrier 240 kJ/mol

CC(C)(Br)[CH:1](Cl)[CH2:2][PH:3]N>>CC(C)(Br)[C:1](Cl)=[CH2:2].N[PH2:3]
broken C1-H4, C2-P3; formed P3-H4
barrier 254 kJ/mol

C[C:1](C)([Br:2])[CH:3](Cl)[CH2:4]PN>>C[C:1](C)([CH:3](Cl)[Br:2])[CH2:4]PN
broken C1-Br2, C3-C4; formed C1-C4, Br2-C3
barrier 291 kJ/mol


C[C:3]1=C([NH2:4])C1.NN(CCl)[CH:2]=[CH2:1]>>C[C@:3]1([C@H:2](N(N)CCl)[CH3:1])CC1=[NH:4]
broken N4-H5; formed C1-H5, C2-C3
barrier 145 kJ/mol